Calculated reactions (gas phase, electronic energies; relative to separate molecules; closed-shell steps only; machine-learned potential)

Reactant: BNC(CC)(CCC)SC
Product: BN/C(=C/CC)CC.CS
Barrier: 2.53 ± 0.03 eV

Reactant: BNC(CC)(CCC)SC
Product: BN=C(CC)CCC.CS
Barrier: 2.54 ± 0.03 eV

Reactant: BNC(CC)(CCC)SC
Product: CBNC(S)(CC)CCC
Barrier: 3.65 ± 0.09 eV

Reactant: BNC(CC)(CCC)SC
Product: B/N=C(/CCC)SC.CC
Barrier: 4.55 ± 0.03 eV

Reactant: BNC(CC)(CCC)SC
Product: B/N=C(/CC)SC.CCC
Barrier: 4.72 ± 0.03 eV

Reactant: C=C(O)ONONC
Product: C=C(O)ON=O.CN
Barrier: 1.72 ± 0.02 eV

Reactant: C=C(O)ONONC
Product: CNONOC(C)=O
Barrier: 2.24 ± 0.02 eV

Reactant: C1N[C-]2[S+]3OC123.FC#CC#CN1NS1
Product: FC1=C=C=C(N2NS2)[C@@]23CN[C@@]12SO3
Barrier: 0.51 ± 0.04 eV

Reactant: CCNC[C@@H]1C[C@@]1(C)Br
Product: Br.C=C1CC1CNCC
Barrier: 2.66 ± 0.03 eV

Reactant: CCNC[C@@H]1C[C@@]1(C)Br
Product: C=NCC.CC1(Br)CC1
Barrier: 4.50 ± 0.03 eV

Reactant: C=CB(C)/C(=C\C)OC
Product: C/[O+]=C1/[B-](C)=CCC1C
Barrier: 1.48 ± 0.03 eV

Reactant: C=CB(C)/C(=C\C)OC
Product: C=CC(=[O+]\C)/[B-](C)=C/C
Barrier: 2.26 ± 0.03 eV

Reactant: C=CB(C)/C(=C\C)OC
Product: C=CB(C)C#CC.CO
Barrier: 3.04 ± 0.03 eV

Reactant: C#COC1=CON1F.CC1=CN=CO1
Product: C[C@@]12C=N[C@@H](C=C1OC1=CON1F)O2
Barrier: 0.95 ± 0.04 eV

Reactant: C[C@@H]1CCC=C2OCS[C@@H]21
Product: CC1C=C(OC=S)CCC1
Barrier: 2.97 ± 0.03 eV

Reactant: C[C@@H]1CCC=C2OCS[C@@H]21
Product: C=CCCCC1=CSCO1
Barrier: 3.06 ± 0.09 eV

Reactant: C[C@@H]1CCC=C2OCS[C@@H]21
Product: C=[O+]C1=CCC[C@@H](C)[C@H]1[S-]
Barrier: 3.11 ± 0.09 eV

Reactant: C[C@@H]1CCC=C2OCS[C@@H]21
Product: C/C=C/CCC1=CSCO1
Barrier: 3.79 ± 0.03 eV

Reactant: C[C@@H]1CCC=C2OCS[C@@H]21
Product: C[C@@H]1CCC=C[C@@H]1SC=O
Barrier: 4.39 ± 0.09 eV

Reactant: C[C@@H]1CC[C@@]1(O)F
Product: CC1CCC1=O.F
Barrier: 1.87 ± 0.02 eV

Reactant: C[C@@H]1CC[C@@]1(O)F
Product: CC1=C(O)CC1.F
Barrier: 2.56 ± 0.02 eV

Reactant: C[C@@H]1CC[C@@]1(O)F
Product: C=C(O)F.C=CC
Barrier: 3.12 ± 0.09 eV

Reactant: C[C@@H]1CC[C@@]1(O)F
Product: CCC(C)C(=O)F
Barrier: 3.17 ± 0.02 eV

Reactant: C[C@@H]1CC[C@@]1(O)F
Product: CCCCC(=O)F
Barrier: 3.22 ± 0.02 eV

Reactant: C[C@@H]1CC[C@@]1(O)F
Product: CC1CC=C1F.O
Barrier: 3.54 ± 0.02 eV

Reactant: C[C@@H]1CC[C@@]1(O)F
Product: CC(O)C1(F)CC1
Barrier: 4.40 ± 0.02 eV